Partners for N#Cc1ccc(C=C=O)cc1: lowest calculated barriers found (gas phase, no zero-point energy; relative to separate molecules; ±0.9 kcal/mol)

| partner | products | barrier (kcal/mol) | reaction energy (kcal/mol) |
|---|---|---|---|
| borane | BC1C=C(C#N)C=C/C1=C/C=O | 10 | -4 |
| hydroxyborane | N#Cc1ccc(/C=C\OBO)cc1 | 17 | -55 |
| phosphaethene | N#Cc1ccc(C2PCC2=O)cc1 | 20 | -36 |
| methyl azide | Cn1nnnc1-c1ccc(C=C=O)cc1 | 26 | -28 |
| hydrogen fluoride | N#Cc1ccc(CC(=O)F)cc1 | 34 | -27 |
| isoprene | C=C[C@]1(C)C[C@@]2(C#N)C=C[C@]1(C=C=O)C=C2 | 35 | +12 |